Loss of acetaldehyde: 12 computed examples (electronic energies, gas phase; products apart; closed-shell steps only; from a machine-learned potential)

(barrier, reaction energy; kcal/mol)
CC(=O)N(N)CF → CC=O.N/N=C\F: 88.8 ± 0.5, 29.9 ± 0.5
CC(O)N(C)COC=O → CC=O.CNCOC=O: 44.1 ± 0.6, 12.7 ± 0.6
C=CC[SiH2]CC(C)=O → C=CC[SiH]=C.CC=O: 70.4 ± 0.6, 51.6 ± 0.6
C=CON(C)CCO → C/N=C\CO.CC=O: 34.0 ± 0.6, -23.2 ± 0.6
CCOC(=S)SC(C)C → CC(C)S[C]S.CC=O: 70.2 ± 0.6, 52.6 ± 0.6
C=COC(=C=C(C)N)CC → CC=C=C=C(C)N.CC=O: 50.6 ± 0.7, 12.6 ± 0.7
CC(=O)N[SiH2]C[SiH3] → CC=O.N=[SiH]C[SiH3]: 78.0 ± 0.5, 61.2 ± 0.5
C[SiH2]CC(C)=O → C=[SiH]C.CC=O: 69.8 ± 0.4, 50.7 ± 0.4
C[SiH2]NC(C)=O → CC=O.C[SiH]=N: 77.7 ± 0.4, 60.1 ± 0.4
CC(=O)OC[SiH2]S → CC=O.S[SiH]1CO1: 64.3 ± 0.5, 28.3 ± 0.5
C[C@@H](O)[C@H](S)C(C)(C)C → CC(C)(C)CS.CC=O: 87.3 ± 0.6, 12.3 ± 0.6
CC(O)NN → CC=O.NN: 45.1 ± 0.4, 17.1 ± 0.3